Isomers by computed energy, kcal/mol (gas phase, electronic energies; best shapes found; ±0.6 kcal/mol)

CCB1O[C@@H]1[C@H](C)O  0.0
CC[C@@H]1OB1[C@@H](C)O  7.2
CCB(C=O)C(C)O  22.0
CC[BH-](C=[OH+])CC=O  29.0
CC[BH-](C=O)CC=[OH+]  30.3
CC[B-]1(C=[OH+])CC1O  38.2

C=C(CC=N)CNC  0.0
C=NCC(=C)CCN  1.6
C=NCC1(C)CCN1  5.6

C=C1CCC1(C)COC  0.0
CO[C@H]1[C@]2(C)CC[C@]12C  5.5
C#CCCC(C)COC  9.4

CN1CCC(C)(O)N1  0.0
CC(=O)CCN(C)N  4.8
C=C(O)CCN(C)N  13.3